Isomers by computed energy, kJ/mol (gas phase, electronic energies; best shapes found)

isomer,energy
CCC(=O)C(=S)CC,0
C/C=C(/O)C(=S)CC,30 ± 2
C=C/C(O)=C(\S)CC,48 ± 2

---

isomer,energy
C=C=N/C(F)=C\SNC,0
C#C/N=C(/F)CSNC,13 ± 3
C#CNC1(F)CSN1C,46 ± 3

---

isomer,energy
CC(=O)C(=O)/C=C\S,0
CC(=O)C(=O)C1CS1,14 ± 2
CC(=O)C(=O)CC=S,26 ± 2
C=C(O)C(=O)C1CS1,43 ± 2
CC12OCC3[S+]1C32[O-],60 ± 3
CC(=O)C1(O)[C-]2C[S+]21,248 ± 2
C/C([O-])=C(\O)C1C=[S+]1,260 ± 9

---

isomer,energy
N[C@H]1CB[C@H]1C=O,0
[NH2+]=CCB/C=C/[O-],8 ± 2
BCC(N)C=C=O,16 ± 2

---

isomer,energy
CC1=NC1(O)O,0
CC(=C=O)NO,111 ± 2
C/C([C]O)=N/O,239 ± 2
CC1=C(O)N1O,257 ± 2

---

isomer,energy
CC(=C/N)/C=C/CS,0
C/C(=C/N)CC1CS1,1 ± 2
C/C(C=N)=C/CCS,5 ± 2
C/C(=C\C1CS1)CN,20 ± 2
C/C(C=[NH2+])=C\CC[S-],176 ± 9

---

isomer,energy
C/C=C1/CSN(N)C(=N)C1C,0
C/C=C(/C=S)C/C(=N/N)NC,5 ± 3
C/C=C1\C=C(NC)N(N)SC1,37 ± 3
C/C=C(\C=C=NC)CS[N-][NH3+],244 ± 3

---

isomer,energy
O=C1C=C(Br)C(Cl)(Cl)C1,0
O=C1CC(Cl)=C(Br)C1Cl,9 ± 3
OC1=C(Cl)C(Br)=C(Cl)C1,36 ± 3
OC1=CC(Cl)=C(Br)C1Cl,50 ± 3
O=C/C=C(Cl)\C(Br)=C/Cl,102 ± 3
C=C(Cl)/C(Br)=C(/Cl)C=O,105 ± 3
O=C1[C@H](Cl)[C@]2(Br)[C@@H](Cl)[C@H]12,141 ± 3

---

isomer,energy
CCSCC(C)CC(=O)Br,0
CCSCC(CBr)CC=O,46 ± 3
CCSCC(C)/C=C(\O)Br,77 ± 3
CCSCC(C)/C=C(/O)Br,90 ± 3

---

isomer,energy
CC1CSC(=C=O)C1=O,0
C[C@H]1C(=O)[C@H]2S[C@@H]1C2=O,28 ± 3
CC1C=[S+]C(C=O)=C1[O-],81 ± 3
CC(=C=O)CSC=C=O,112 ± 3
CC1=C([O-])C(=C=O)[SH+]C1,266 ± 3